Lowest calculated barriers found (gas phase, electronic energies; reactants and products apart; closed-shell steps only; machine-learned potential)

reactant: O=C1C=CN1S
product: O=C=C/C=N/S
reaction energy: -11 ± 1 kcal/mol
barrier: 8 ± 1 kcal/mol

reactant: O=C1C=CN1S
product: OC1=CC=[N+]1[S-]
reaction energy: 35 ± 1 kcal/mol
barrier: 35 ± 1 kcal/mol

reactant: O=C1C=CN1S
product: O=C1CC=[N+]1[S-]
reaction energy: -2 ± 1 kcal/mol
barrier: 50 ± 1 kcal/mol

* * *

reactant: COC(=O)C1CS1.O=CO
product: CO[C@@](O)(OC=O)[C@H]1CS1
reaction energy: 5 ± 1 kcal/mol
barrier: 18 ± 1 kcal/mol

* * *

reactant: CP1CC(O)C1.N=C1OCC1Br
product: CP1CC(O[C@@]2(N)OC[C@@H]2Br)C1
reaction energy: -14 ± 1 kcal/mol
barrier: 45 ± 1 kcal/mol

reactant: CP1CC(O)C1.N=C1OCC1Br
product: CP1CC(OC(=N)C(Br)CO)C1
reaction energy: -29 ± 1 kcal/mol
barrier: 46 ± 1 kcal/mol

* * *

reactant: C#CNCC=C.C1=CN2NC12
product: C#CN/C=C/C[C@@H]1C[C@H]2NN12
reaction energy: -46 ± 1 kcal/mol
barrier: 27 ± 1 kcal/mol

* * *

reactant: C=CC=C.COC(=O)C1CS1
product: C/C=C\C[C@@H]1S[C@H]1C(=O)OC
reaction energy: -24 ± 1 kcal/mol
barrier: 55 ± 2 kcal/mol

reactant: C=CC=C.COC(=O)C1CS1
product: C=C[C@@H]1CC[C@@H](C(=O)OC)S1
reaction energy: -37 ± 1 kcal/mol
barrier: 56 ± 2 kcal/mol

reactant: C=CC=C.COC(=O)C1CS1
product: C=CCCO/C(OC)=C1\CS1
reaction energy: 26 ± 1 kcal/mol
barrier: 61 ± 1 kcal/mol

reactant: C=CC=C.COC(=O)C1CS1
product: C=C=CCO[C@@H](OC)[C@H]1CS1
reaction energy: 28 ± 1 kcal/mol
barrier: 70 ± 1 kcal/mol

* * *

reactant: C=C=C(F)C1OC1=O
product: C=C1OC(=O)C=C1F
reaction energy: -58 ± 1 kcal/mol
barrier: 28 ± 1 kcal/mol

reactant: C=C=C(F)C1OC1=O
product: C=C=C(F)C=O.[C-]#[O+]
reaction energy: -14 ± 1 kcal/mol
barrier: 30 ± 1 kcal/mol

reactant: C=C=C(F)C1OC1=O
product: C#C/C(F)=C/C(=O)O
reaction energy: -30 ± 1 kcal/mol
barrier: 48 ± 1 kcal/mol

* * *

reactant: CC1BSCO1.CPC(C)S
product: CCOCSBSC(C)PC
reaction energy: -24 ± 1 kcal/mol
barrier: 35 ± 1 kcal/mol

* * *

reactant: CC/N=C\COCOC
product: C=CNCC.COC=O
reaction energy: -13 ± 1 kcal/mol
barrier: 55 ± 1 kcal/mol

reactant: CC/N=C\COCOC
product: C.CC/N=C\COC=O
reaction energy: -16 ± 1 kcal/mol
barrier: 99 ± 1 kcal/mol